Lowest calculated barriers found (electronic energies, gas phase; reactants and products apart; closed-shell steps only; machine-learned potential)

# OCCC1CS1
→ OCC/C=C/S: barrier 57.8 ± 2.0 kcal/mol, ΔE = +3.1 ± 0.4 kcal/mol
→ SC1CCOC1: barrier 58.1 ± 0.4 kcal/mol, ΔE = -3.9 ± 0.4 kcal/mol
→ C=C(S)CCO: barrier 58.7 ± 2.0 kcal/mol, ΔE = +1.5 ± 0.4 kcal/mol
→ OC/C=C/CS: barrier 60.0 ± 0.4 kcal/mol, ΔE = +4.2 ± 0.4 kcal/mol
→ C=CC1CS1.O: barrier 70.8 ± 0.4 kcal/mol, ΔE = +11.7 ± 0.4 kcal/mol  (loss of water)
→ C=O.CC1CS1: barrier 94.5 ± 0.4 kcal/mol, ΔE = +19.0 ± 0.4 kcal/mol  (loss of formaldehyde)

# O=C=C=C1CNC[SiH2]C12CN2
→ C=NC1=C(C=C=O)CNC[SiH2]1: barrier 33.4 ± 0.8 kcal/mol, ΔE = -28.0 ± 0.8 kcal/mol
→ C=[NH+]C1=C(C#C[O-])CNC[SiH2]1: barrier 35.5 ± 0.8 kcal/mol, ΔE = -1.9 ± 0.8 kcal/mol  (ring opening)
→ N=CC1=C(C=C=O)CNC[SiH2]1: barrier 42.7 ± 2.1 kcal/mol, ΔE = -34.8 ± 0.8 kcal/mol
→ C=C(C=C=O)C1([SiH2]C=N)CN1: barrier 64.1 ± 0.8 kcal/mol, ΔE = -2.7 ± 0.8 kcal/mol

# C=CC(=C)OC.Fc1ccc(C2CS2)cc1
→ CO/C(C)=C/Cc1cc(F)ccc1C1CS1: barrier 45.9 ± 1.2 kcal/mol, ΔE = -22.5 ± 1.1 kcal/mol  (addition)

# C=CC1CS1.NO
→ C[C@H](ON)[C@@H]1CS1: barrier 47.8 ± 0.5 kcal/mol, ΔE = -18.3 ± 0.5 kcal/mol  (addition)
→ ONCCC1CS1: barrier 49.4 ± 0.5 kcal/mol, ΔE = -20.1 ± 0.5 kcal/mol  (addition)
→ C[C@H](NO)[C@@H]1CS1: barrier 50.8 ± 0.5 kcal/mol, ΔE = -22.2 ± 0.5 kcal/mol  (addition)
→ NOCCC1CS1: barrier 52.7 ± 0.5 kcal/mol, ΔE = -15.6 ± 0.5 kcal/mol  (addition)
→ C[C@H](NO)[C@H]1CS1: barrier 79.0 ± 0.6 kcal/mol, ΔE = -22.4 ± 0.5 kcal/mol  (addition)

# CC(C=O)(CF)OC#CO
→ C=C(C=O)CF.O=C=CO: barrier 29.3 ± 0.7 kcal/mol, ΔE = -13.8 ± 0.7 kcal/mol
→ C/C(C=O)=C\F.O=C=CO: barrier 31.1 ± 0.7 kcal/mol, ΔE = -17.1 ± 0.7 kcal/mol
→ C/C(C=O)=C/F.O=C=CO: barrier 31.8 ± 0.7 kcal/mol, ΔE = -15.1 ± 0.7 kcal/mol

# CSC1CS1.NN
→ CSC(S)CNN: barrier 43.8 ± 0.6 kcal/mol, ΔE = -16.3 ± 0.5 kcal/mol

# CC[C@]1(C)C[C@H](C)N1C
→ C/C=N/C.C=C(C)CC: barrier 61.9 ± 2.1 kcal/mol, ΔE = +13.3 ± 0.6 kcal/mol  (retro-[2+2] cycloaddition)

# C=C/C=C/OC.Fc1ccc(C2CS2)cc1
→ C=C[C@H]1[C@H](OC)[C@H]2C=C([C@H]3CS3)[C@@H]1C=C2F: barrier 40.0 ± 1.1 kcal/mol, ΔE = +7.0 ± 1.1 kcal/mol  ([4+2] cycloaddition)